Easiest reactions found, calculated (gas phase, no zero-point energy; from a machine-learned potential, ±3 kJ/mol)

**N/C(O)=N\OC1=C2CN2O1**

| product | reaction energy (kJ/mol) | barrier (kJ/mol) |
|---|---|---|
| N/C(O)=N\OC(=O)C1=NC1 | -368 | 10 |